Lowest calculated barriers found (electronic energies, gas phase; products apart; closed-shell steps only; machine-learned potential)

From CCC(CC)(CN)CO

| product | reaction energy (kcal/mol) | barrier (kcal/mol) |
|---|---|---|
| C=O.CCC(CC)CN | 19.0 ± 0.6 | 89.9 ± 0.6 |
| C=N.CCC(CC)CO | 21.7 ± 0.6 | 105.3 ± 0.6 |
| C=C(CC)CC.NCO | 16.0 ± 0.6 | 105.9 ± 2.1 |

From COC#CCOC1NS1

| product | reaction energy (kcal/mol) | barrier (kcal/mol) |
|---|---|---|
| COC#CCO/C=[NH+]\[S-] | -2.5 ± 0.6 | 25.9 ± 0.6 |
| COC#CCOC(=N)S | -24.4 ± 0.6 | 50.0 ± 2.1 |
| COC#CCO/C=N/S | -13.4 ± 0.6 | 54.6 ± 0.6 |